Calculated reaction energies (gas phase, no zero-point energy; relative to separate molecules; products apart, ions in contact; closed-shell steps only)

**C/C=N/C1=CN(O)C1**

| product | reaction energy (eV) |
|---|---|
| C=C(/C=N/O)/N=C/C | -0.99 ± 0.02 |
| C/C=N/C1=CN=C1.O | 0.33 ± 0.02 |
| C[C@@H]1N=C2CN(O)[C@H]21 | 1.41 ± 0.02 |

**CC1CSC(=O)S1**

| product | reaction energy (eV) |
|---|---|
| CC(C[S-])[S+]=C=O | 3.03 ± 0.09 |
| C/C=C/SC(=O)S | 0.92 ± 0.02 |
| C=CCSC(O)=S | 1.15 ± 0.02 |
| CCC=S.O=C=S | 0.72 ± 0.02 |
| CC1C=[S+][C-](O)S1 | 2.78 ± 0.02 |

**NBC/C=C\S.O=N/C(Cl)=[NH+]\[O-]**

| product | reaction energy (eV) |
|---|---|
| C=CC=[SH+].NBO/N=C(/Cl)N[O-] | -0.48 ± 0.09 |
| NBC[C@@H]1ON[C@@](Cl)(N=O)[C@@H]1S | -1.47 ± 0.09 |
| NB(C/C=C\S)O/N=C(/Cl)NO | -3.44 ± 0.09 |
| NBC(/C=C\S)ON/C(Cl)=N\O | -1.40 ± 0.09 |
| NBC/C=C\S.O=N/C(Cl)=N\O | -0.37 ± 0.09 |